Easiest reactions found, calculated (gas phase, no zero-point energy; reactants and products apart; closed-shell steps only)

**BC1=COC1.C=COCNC**
1. CNCOCCBC1=COC1; activation energy 3.9 ± 0.8 kcal/mol   ΔE = -27.6 ± 0.8 kcal/mol

---

**C=C(CN)NP.CC=C=C(F)Cl**
1. CC(/C=C(/F)Cl)C/C(CN)=N\P; activation energy 32.5 ± 0.9 kcal/mol   ΔE = -39.1 ± 0.8 kcal/mol
2. C/C=C\C(F)(Cl)C/C(CN)=N\P; activation energy 38.6 ± 0.9 kcal/mol   ΔE = -39.6 ± 0.8 kcal/mol

---

**CCC(O)(CS)COC**
1. CC/C(=C\S)COC.O; activation energy 69.2 ± 0.6 kcal/mol   ΔE = +14.9 ± 0.6 kcal/mol
2. CC/C(=C/S)COC.O; activation energy 69.3 ± 0.6 kcal/mol   ΔE = +15.8 ± 0.6 kcal/mol
3. C/C=C(/CS)COC.O; activation energy 72.6 ± 0.6 kcal/mol   ΔE = +15.7 ± 0.6 kcal/mol
4. CC/C(=C/OC)CS.O; activation energy 73.6 ± 0.6 kcal/mol   ΔE = +13.0 ± 0.6 kcal/mol
5. C=S.CCC(O)COC; activation energy 81.5 ± 0.7 kcal/mol   ΔE = +29.2 ± 0.6 kcal/mol
6. CC.COCC(=O)CS; activation energy 90.2 ± 0.6 kcal/mol   ΔE = +13.8 ± 0.6 kcal/mol
7. CCC(=O)CS.COC; activation energy 97.3 ± 0.6 kcal/mol   ΔE = +13.8 ± 0.6 kcal/mol
8. CCC(=O)COC.CS; activation energy 100.8 ± 0.6 kcal/mol   ΔE = +13.3 ± 0.6 kcal/mol

---

**NN1[SiH2]C1CCl**
1. C=CN(N)[SiH2]Cl; activation energy 25.6 ± 0.4 kcal/mol   ΔE = -56.8 ± 0.4 kcal/mol
2. NN[SiH2]/C=C/Cl; activation energy 39.6 ± 0.5 kcal/mol   ΔE = -25.8 ± 0.4 kcal/mol
3. N=NC([SiH3])CCl; activation energy 56.7 ± 0.4 kcal/mol   ΔE = -7.1 ± 0.4 kcal/mol
4. ClCC1=N[SiH2]1.N; activation energy 61.1 ± 0.4 kcal/mol   ΔE = -10.4 ± 0.4 kcal/mol

---

**C1=NCNC2CCCN=C12**
1. C1=NC2=C[N-]C[NH2+]C2CC1; activation energy 63.5 ± 0.7 kcal/mol   ΔE = +35.2 ± 0.7 kcal/mol
2. C=N[C@@H]1N[C@H]2CCCN=C21; activation energy 78.0 ± 2.1 kcal/mol   ΔE = +30.1 ± 0.7 kcal/mol
3. [C]1NCNC2CCCN=C12; activation energy 85.4 ± 0.7 kcal/mol   ΔE = +41.0 ± 0.7 kcal/mol
4. C=NC1CCCN=C1C=N; activation energy 96.7 ± 0.7 kcal/mol   ΔE = +12.2 ± 0.7 kcal/mol
5. CCCN=C1C=NCN=C1; activation energy 105.9 ± 0.7 kcal/mol   ΔE = +13.0 ± 0.7 kcal/mol
6. C1=N\C/N=C\CCC/N=C/1; activation energy 118.7 ± 0.7 kcal/mol   ΔE = +31.8 ± 0.7 kcal/mol

---

**N/N=C1\NOS1**
1. N/N=C(/[S-])[NH+]=O; activation energy 18.6 ± 2.1 kcal/mol   ΔE = -5.2 ± 2.0 kcal/mol
2. N=C(N=[NH2+])S[O-]; activation energy 23.6 ± 2.0 kcal/mol   ΔE = -36.2 ± 2.0 kcal/mol